Computed reactions and barriers (gas phase, no zero-point energy; products in contact; ±0.5 kcal/mol)

ClC/[CH:1]=[NH+]/[CH2:2][O:3][CH3:4]>>ClC[CH2:1][NH+]=[CH2:2].[O:3]=[CH2:4]
broken C2–O3, C4–H5; formed C1–H5
barrier 34 kcal/mol, ΔE = 10 kcal/mol

C[O:2]C/[NH+:1]=C/CCl>>C[OH+:2]C/[N:1]=C/CCl
broken N1–H3; formed H3–O2
barrier 40 kcal/mol, ΔE = 28 kcal/mol

C[O:3][CH2:2]/[NH+]=C/[CH2:1]Cl>>C[OH:3].Cl/[CH:1]=C/[NH+]=[CH2:2]
broken C1–H4, C2–O3; formed H4–O3
barrier 50 kcal/mol, ΔE = 18 kcal/mol

COC/[NH+]=[CH:1]/[CH2:2][Cl:3]>>COC[NH+]=[C:1]=[CH2:2].[ClH:3]
broken C1–H4, C2–Cl3; formed Cl3–H4
barrier 85 kcal/mol, ΔE = 34 kcal/mol

ClC/[CH:1]=[NH+:2]/CO[CH3:3]>>ClC[CH:1]1[NH2+:2]CO[CH2:3]1
broken C3–H4; formed C1–C3, N2–H4
barrier 87 kcal/mol, ΔE = -12 kcal/mol

ClC/[CH:1]=[NH+]/C[O:2][CH3:3]>>ClC/[C:1](=[NH+]/C[OH:2])[CH3:3]
broken C1–H4, O2–C3; formed C1–C3, H4–O2
barrier 94 kcal/mol, ΔE = -17 kcal/mol